Calculated reactions, lowest barriers found (gas phase, electronic energies; reactants and products apart; closed-shell steps only; from a machine-learned potential)

Start: C=C1CC([SiH3])CNC1=C(C)C

| product | reaction energy (kJ/mol) | barrier (kJ/mol) |
|---|---|---|
| C=C1CC([SiH3])CN=C1C(C)C | -30 ± 3 | 255 ± 3 |

Start: C/N=C/C(C)(C)C(N)=C=N

| product | reaction energy (kJ/mol) | barrier (kJ/mol) |
|---|---|---|
| CNC1C(=N)C(=N)C1(C)C | -29 ± 3 | 151 ± 3 |
| C/N=C/C(C)(C)C(=N)C=N | -63 ± 3 | 209 ± 3 |
| C=C(C)/C=N/C.NC#CN | 135 ± 3 | 241 ± 3 |

Start: CCC1(C)CC=C(Cl)O1

| product | reaction energy (kJ/mol) | barrier (kJ/mol) |
|---|---|---|
| CC[C@]1(C)C[C@@H]1C(=O)Cl | -15 ± 3 | 195 ± 3 |
| C/C=C(\C)C/C=C(\O)Cl | 46 ± 3 | 207 ± 3 |
| CCC(C)/C=C\C(=O)Cl | -24 ± 3 | 213 ± 3 |
| C=C(CC)C/C=C(\O)Cl | 52 ± 3 | 214 ± 3 |
| C/C=C(\C)CCC(=O)Cl | -28 ± 3 | 247 ± 3 |
| C=C(CC)CCC(=O)Cl | -23 ± 3 | 250 ± 3 |

Start: C=C1CP[C@H](C)[C@@]1(N)F

| product | reaction energy (kJ/mol) | barrier (kJ/mol) |
|---|---|---|
| C=C1CPC(C)=C1N.F | 36 ± 3 | 157 ± 3 |
| C=C1CPC(C)C1=N.F | 50 ± 3 | 180 ± 3 |
| C=CPC/C(C)=C(/N)F | 93 ± 3 | 268 ± 3 |
| C[C@]12CP[C@H](C1)[C@@]2(N)F | 20 ± 3 | 410 ± 3 |
| C=C(CPCC)C(=N)F | 41 ± 3 | 416 ± 3 |
| C=CCPC(C)C(=N)F | 56 ± 3 | 441 ± 3 |

Start: C=C=C(Cl)CO.N#C/C(F)=C\S

| product | reaction energy (kJ/mol) | barrier (kJ/mol) |
|---|---|---|
| N#CC(F)(C=S)C/C=C(/Cl)CO | -150 ± 4 | 100 ± 4 |
| C=C([C@H](Cl)CO)[C@@](F)(C#N)C=S | -139 ± 4 | 107 ± 4 |
| C=C([C@H](Cl)CO)[C@](F)(C#N)C=S | -136 ± 4 | 109 ± 4 |
| C/C(=C(/Cl)CO)C(F)(C#N)C=S | -133 ± 4 | 117 ± 4 |

Start: CCC(=O)/C(CC)=N\C

| product | reaction energy (kJ/mol) | barrier (kJ/mol) |
|---|---|---|
| C=N/C(CC)=C(\O)CC | 13 ± 3 | 161 ± 3 |
| C/C=C(\NC)C(=O)CC | -10 ± 3 | 281 ± 3 |
| C/C=C(O)/C(CC)=N\C | 38 ± 3 | 308 ± 3 |
| C=NC(=C=O)CC.CC | 131 ± 3 | 347 ± 3 |

Start: CP/C(CCl)=N/C1CCC1

| product | reaction energy (kJ/mol) | barrier (kJ/mol) |
|---|---|---|
| C/P=C(\CCl)NC1CCC1 | -17 ± 3 | 176 ± 3 |
| C=C(N=C1CCC1)PC.Cl | 47 ± 3 | 224 ± 3 |
| CCC/C=N/C(=C/Cl)PC | -32 ± 3 | 231 ± 3 |
| CCC/C=N/C(=C\Cl)PC | -41 ± 3 | 243 ± 3 |
| C=C(/N=C/CCCCl)PC | -36 ± 3 | 310 ± 9 |
| CCl.CP=C=NC1CCC1 | 81 ± 3 | 368 ± 3 |

Start: C[C@H]1NC[C@](C)(Cl)S1

| product | reaction energy (kJ/mol) | barrier (kJ/mol) |
|---|---|---|
| CC1=CNC(C)S1.Cl | 71 ± 2 | 146 ± 2 |
| C/C=N/CC(C)(S)Cl | 56 ± 2 | 166 ± 3 |
| C=C1CNC(C)S1.Cl | 76 ± 2 | 194 ± 3 |
| C/C=N\CC(C)(S)Cl | 70 ± 2 | 196 ± 2 |
| C=C(Cl)CNC(C)S | 97 ± 2 | 303 ± 9 |
| C=CSC(C)(Cl)CN | 75 ± 2 | 304 ± 2 |
| C/C(Cl)=C/NC(C)S | 58 ± 2 | 316 ± 9 |

Start: CC(C)=C/C=N/O

| product | reaction energy (kJ/mol) | barrier (kJ/mol) |
|---|---|---|
| C=C(C)/C=C\NO | 71 ± 2 | 158 ± 2 |
| CC1(C)C=CN1O | 108 ± 2 | 183 ± 2 |
| CC(C)=C/C=[NH+]/[O-] | 43 ± 2 | 248 ± 2 |
| CC(C)=CC#N.O | -133 ± 2 | 257 ± 2 |

Start: C#CN(O)C=C.C/C(O)=C\CP

| product | reaction energy (kJ/mol) | barrier (kJ/mol) |
|---|---|---|
| C/C(O)=C\CP.C=C=[N+]([O-])C=C | 10 ± 4 | 84 ± 4 |
| C=CN(O)C(=C)C(CP)C(C)=O | -232 ± 4 | 93 ± 4 |

Start: NC1=C[C@H]2O[C@@H]12

| product | reaction energy (kJ/mol) | barrier (kJ/mol) |
|---|---|---|
| [NH2+]=C1C=CC1[O-] | 10 ± 2 | 36 ± 2 |
| Nc1ccoc1 | -242 ± 2 | 149 ± 9 |

Start: C=N[C@H](N=O)[C@](C)(F)SCC

| product | reaction energy (kJ/mol) | barrier (kJ/mol) |
|---|---|---|
| C#N.CCSC(C)(F)/C=N/O | -64 ± 3 | 171 ± 3 |
| C=N/C(=[NH+]\[O-])C(C)(F)SCC | -57 ± 3 | 189 ± 3 |
| C=C(F)SCC.C=N/C=N/O | 28 ± 3 | 195 ± 3 |
| C=N/C(=N/O)C(C)(F)SCC | -65 ± 3 | 266 ± 3 |
| C=NC(N=O)C(C)=S.CCF | 79 ± 3 | 320 ± 3 |